[1,2] hydrogen shift, calculated (electronic energies, gas phase; closed-shell steps only; machine-learned potential)

(barrier; kJ/mol)
CN(O)C(C)(C)CN>>C[NH+]([O-])C(C)(C)CN  183 ± 2
ClC1SCCC2=CCN21>>Cl[C-]1SCCC2=CC[NH+]21  321 ± 3
C/[O+]=C1/COCO1>>C/[O+]=C1/C[OH+][CH-]O1  373 ± 1
CCN/C(C)=C(\O)CC>>CC/[NH+]=C(/C)C([O-])CC  271 ± 3
C=C(CC#CO)CC1CCC1>>C=C(/C=C\[C]O)CC1CCC1  272 ± 2
C1=CN2NN12>>C1=C[NH+]2[N-]N12  255 ± 2
C/[O+]=C1/COCO1>>CO[C-]1C[OH+]C=[O+]1  373 ± 1
CC1CC=NC=N1>>CC1=[NH+][CH-]N=CC1  269 ± 2
C=NCC#CC(C)=O>>C=[NH+]C=C=C=C(C)[O-]  264 ± 2
CC(NO)C(=O)CN>>CC([NH2+][O-])C(=O)CN  211 ± 2
N/C=C1/CC[SiH2][SiH2]1>>[NH2+]=CC1CC[SiH2][SiH-]1  233 ± 2
O=NC1CN(C=S)C=N1>>[O-]/N=C1/CN(C=S)C=[NH+]1  285 ± 3